Isomers, calculated energies in kcal/mol (electronic energies, gas phase; best shapes found; machine-learned potential)

C=C=C(C)C1=CNCC1 < C#C/C(C)=C1/CCNC1 < C=C=C(C)C1(C=N)CC1 < C=C=C(C)[C@@H]1[C@@H]2CN[C@@H]21
0.0, 6.5 ± 0.6, 17.9 ± 0.6, 43.0 ± 0.6

C#C/C(F)=C(/C)C=P < CC1=CPC=C=C1F < CC1=C(F)C#CPC1 < CC1=C(F)C2=CPC21
0.0, 1.7 ± 0.6, 13.2 ± 0.6, 18.5 ± 0.6

C[C@@H]1C(=S)C=N[C@H]1SN < C[C@@H]1C(S)=C=N[C@H]1SN < C[C@@H]1C(S)=[C-]N2[NH2+]S[C@@H]12
0.0, 67.2 ± 2.1, 102.9 ± 2.1

FB(F)OCC(F)C1CCC1 < FCC(OB(F)F)C1CCC1 < F[B-](F)(F)[O+]1CC1C1CCC1
0.0, 0.7 ± 0.8, 7.8 ± 0.8

C=CC1(F)NCCN1 < C=C/C(F)=N/CCN < C/C=C(F)/N=C/CN < C=C=C(F)NCCN
0.0, 6.7 ± 0.6, 8.5 ± 0.6, 35.7 ± 0.6

C=C1N=[C-][S+]=C1c1nsnc1O < Cc1[n+]#csc1-c1nsnc1[O-] < C=C1N=C=[S+]/C1=C1/NSN=C1[O-] < Cc1nc2sc1-c1nsn-2c1=O
0.0, 2.5 ± 2.2, 19.6 ± 2.2, 63.7 ± 2.2

CC1CCC(=S)O1 < OC1CCC(=S)C1 < C=CCCC(=O)S < OC1(S)CC=CC1 < CCC1CC(=S)O1 < C=C(S)CCC=O < S[C@@]12CC[C@@H](C1)O2
0.0, 7.4 ± 0.5, 9.8 ± 0.5, 10.7 ± 0.5, 17.0 ± 0.5, 18.4 ± 0.5, 27.8 ± 0.5

CCN[C@@]1(C#N)C[C@H](C)S1 < C=CCC(S)(C#N)NCC < C=CC/C(=[NH+]/CC)C(=N)[S-] < C=CCC([S-])(C#N)[NH2+]CC
0.0, 9.1 ± 0.7, 15.2 ± 0.7, 24.8 ± 0.7

CBC/C=C(\Br)N(C)C=S < B/C(CC)=C(/Br)N(C)C=S < BC(C)/C=C(\Br)N(C)C=S < B[C@@H](C)[C@@H](C=S)/C(Br)=N/C
0.0, 7.4 ± 0.7, 14.8 ± 0.7, 17.6 ± 0.7

CC(=O)C(=O)c1ccccc1 < O=CCC(=O)c1ccccc1 < O=C(c1ccccc1)C1CO1
0.0, 2.5 ± 0.5, 27.3 ± 0.4